[1,5] shift of a group: 10 computed examples (gas phase, no zero-point energy; closed-shell steps only)

barrier, reaction energy in kcal/mol
C=C(Cl)C(=C=NC)C(=S)OC>>CC/C(Cl)=C(\C#N)C(=S)OC  55.5 ± 2.1  -25.2 ± 0.8
C=N/C=C(\CCl)C(C)C>>C=C(/C=N\CCl)C(C)C  35.4 ± 0.6  3.8 ± 0.6
CC1=C=C(Br)OCC=N1>>CC1=NC(Br)COC#C1  41.1 ± 0.6  15.9 ± 0.6
CC/C(C)=N\C(Cl)=C=S>>C=C(C)/N=C(/Cl)C(C)=S  61.1 ± 0.6  -9.4 ± 0.6
C=C/C(C)=C1/CC=NNC1Br>>C/C(=C/CBr)C1=CNN=CC1  19.9 ± 0.8  -3.0 ± 0.8
C=C1C/C1=C(\Cl)OCOCC>>CCOCCC1=C(C(=O)Cl)C1  60.3 ± 0.8  -17.0 ± 0.8
C=C/C(C)=C1/CC=NNC1Br>>C/C(=C\CBr)C1=CNN=CC1  24.8 ± 0.8  -4.7 ± 0.8
CC1=CC(=C=O)CC1Cl>>CC1=CCC(C(=O)Cl)=C1  34.6 ± 0.6  -16.3 ± 0.6
CC#CC/C(C=O)=C1/CS1>>CC#CCC1=COCC1=S  18.5 ± 0.7  -15.4 ± 0.7
CC(=C=C=N)OCN>>CC(=O)C#CNCN  43.2 ± 0.6  -6.4 ± 0.6